Isomers, calculated energies in kJ/mol (gas phase, no zero-point energy; best shapes found; machine-learned potential)

| isomer | energy |
|---|---|
| C=CC([O-])(C=C)C=C | 0 |
| [CH-]=CC(O)(C=C)C=C | 80 ± 1 |
| C=[C-]C(O)(C=C)C=C | 88 ± 2 |
| C=CC1(C=C)[CH-]CO1 | 173 ± 1 |

| isomer | energy |
|---|---|
| O=C(O)CN1C(=O)CC(=O)NC1=O | 0 |
| O=C1CC2(O)OC(=O)CN2C(=O)N1 | 50 ± 4 |
| O=C(O)CN1C(=O)CC(=O)N=C1O | 82 ± 4 |
| CC(=O)N(CC(=O)O)C(=O)N=C=O | 87 ± 4 |

| isomer | energy |
|---|---|
| CSCC(O)CP(=O)(O)O | 0 |
| CSCC1CP(O)(O)(O)O1 | 70 ± 3 |
| CSCC(O)C=P(O)(O)O | 167 ± 3 |

| isomer | energy |
|---|---|
| CC(O)CP(C)(C)=O | 0 |
| CC1CP(C)(C)(O)O1 | 92 ± 2 |
| CC(O)C=P(C)(C)O | 163 ± 2 |
| C=P(C)(O)CC(C)O | 167 ± 2 |
| C=P(C)(C)OC(C)O | 168 ± 2 |
| CP1(C)(O)CC(O)C1 | 212 ± 2 |

| isomer | energy |
|---|---|
| C=C1CC(COS(C)(=O)=O)O1 | 0 |
| C#CCC(O)COS(C)(=O)=O | 24 ± 3 |
| C#CCC1COS(C)(=O)(O)O1 | 205 ± 3 |
| C#CCC(O)COS(=C)(=O)O | 230 ± 3 |

| isomer | energy |
|---|---|
| CCC1C(=O)C=C1C | 0 |
| CC/C=C(\C)C=C=O | 5 ± 1 |
| C/C=C/C(C)C=C=O | 21 ± 1 |
| C=C1C=C(O)C1CC | 64 ± 1 |
| CCC1=C(O)C=C1C | 197 ± 1 |